Addition: 15 computed examples (electronic energies, gas phase; relative to separate molecules; closed-shell steps only)

(barrier, reaction energy; kcal/mol)
Br.NCC=C=O | NCCC(=O)Br | 9.1 ± 0.4 | -30.2 ± 0.5
CC=C=O.O=[O+][O-] | O=C=CCOOO | 17.4 ± 2.0 | -45.0 ± 0.3
C=C=CC(=O)P.C=N/N=C(\N)Cl | C=C(/C=C(\[O-])P)C/N=N/C(=[NH2+])Cl | 19.9 ± 0.9 | +9.0 ± 2.2
C=P.CC(=C=O)C(C)(C)C | C=C(C(=O)PC)C(C)(C)C | 21.2 ± 0.7 | -32.4 ± 0.7
CP(C)CC=C=O.[SiH4] | CP(C)C/C=C\O[SiH3] | 27.5 ± 0.6 | -44.2 ± 0.6
Cn1cccc1O.O=NC(=O)CS | CN1C(O)=CCC1SCC(=O)N=O | 29.7 ± 2.2 | -3.8 ± 2.2
O=C=CCCc1ccccc1.[SiH4] | [SiH3]O/C=C/CCc1ccccc1 | 32.3 ± 0.8 | -42.8 ± 0.8
N#CCC=C=O.S | N#CCCC(=O)S | 34.5 ± 0.5 | -33.5 ± 0.5
CP(C)CC=C=O.Cl | CP(C)C/C=C(\O)Cl | 39.2 ± 0.6 | -11.4 ± 0.6
NCC=C=O.c1ccoc1 | N/C=C\C(=O)C1CC=CO1 | 40.7 ± 0.7 | -27.2 ± 0.7
CC(=O)C(C)=C=O.S | CC(=O)C(C)(S)[C]O | 52.9 ± 0.6 | +34.9 ± 0.6
C=C1C=NC1.O=CNCF | FC/N=C\OCC1C=NC1 | 57.8 ± 0.7 | +2.0 ± 0.7
O=C=CCOC(F)(F)F.c1c[nH]cn1 | O=C[C@@H](COC(F)(F)F)[C@H]1C=NC=N1 | 68.9 ± 1.0 | -6.4 ± 1.0
C=C1N=CN=N1.C[C@@H]1NN[C@H]1O | CC1=N[C@H](O[C@@H]2NN[C@H]2C)N=N1 | 69.6 ± 0.8 | -13.4 ± 0.8
CC(=C=O)OC(F)(F)F.CP(C)C | C/C(OC(F)(F)F)=C(/O)CP(C)C | 75.5 ± 0.9 | -29.3 ± 0.9